Calculated reactions and barriers (gas phase, electronic energies; from a machine-learned potential, ±0.5 kcal/mol)

reactant: C1N=[C:1]2[NH:2]CC1[O:3]2
product: C1N=[C:1]=[N:2]CC1[OH:3]
bonds: broken C1-O3, N2-H4; formed O3-H4
reaction energy: -28.7 kcal/mol
barrier: 19.9 kcal/mol

reactant: C1N=[C:1]2NCC1[O:2]2
product: C1N=[C:1]=[NH+]CC1[O-:2]
bonds: broken C1-O2
reaction energy: 13.8 kcal/mol
barrier: 19.9 kcal/mol